Calculated reactions, lowest barriers found (gas phase, no zero-point energy; products apart; ±0.5 kcal/mol)

Start: C/C(OC(=O)Br)=C(/N)O
  Br.Cc1oc(=O)[nH]c1O   Ea = 20 kcal/mol   reaction energy -4 kcal/mol  (loss of hydrogen bromide)
  C/C(OC(=O)Br)=C(/[NH3+])[O-]   Ea = 39 kcal/mol   reaction energy 21 kcal/mol  ([1,3] hydrogen shift)
  C=C=C(N)O.O=C(O)Br   Ea = 58 kcal/mol   reaction energy 33 kcal/mol

---

Start: C/N=C1\C2=NCOC1O2
  CN=C=C=NCOC=O   Ea = 8 kcal/mol   reaction energy -34 kcal/mol
  C=NC(=O)/C(C=O)=N\C   Ea = 16 kcal/mol   reaction energy -62 kcal/mol

---

Start: FCC(CF)NF
  F.N=C(CF)CF   Ea = 49 kcal/mol   reaction energy -37 kcal/mol  (loss of hydrogen fluoride)
  F.FC[C@@H]1N[C@H]1F   Ea = 62 kcal/mol   reaction energy -22 kcal/mol  (loss of hydrogen fluoride)
  C=C(CF)NF.F   Ea = 65 kcal/mol   reaction energy 10 kcal/mol  (loss of hydrogen fluoride)
  FCNC(F)CF   Ea = 66 kcal/mol   reaction energy -50 kcal/mol
  F.FCC1CN1F   Ea = 71 kcal/mol   reaction energy 20 kcal/mol  (loss of hydrogen fluoride)
  FCF.N=CCF   Ea = 81 kcal/mol   reaction energy -28 kcal/mol
  CF.FC/C=N\F   Ea = 104 kcal/mol   reaction energy 15 kcal/mol  (loss of fluoromethane)
  CF.FC/C=N/F   Ea = 105 kcal/mol   reaction energy 16 kcal/mol  (loss of fluoromethane)